Calculated reactions, lowest barriers found (electronic energies, gas phase; products apart; closed-shell steps only; machine-learned potential)

reactant: OC1C=C(F)SN1
product: Fc1ccns1.O
barrier: 1.77 ± 0.02 eV
reaction energy: -0.60 ± 0.02 eV

reactant: OC1C=C(F)SN1
product: NS/C(F)=C\C=O
barrier: 1.84 ± 0.02 eV
reaction energy: -0.06 ± 0.02 eV

reactant: OC1C=C(F)SN1
product: OC1(F)C=CNS1
barrier: 2.46 ± 0.02 eV
reaction energy: -0.36 ± 0.02 eV

reactant: OC1C=C(F)SN1
product: N=C(O)CC(F)=S
barrier: 2.69 ± 0.09 eV
reaction energy: -0.87 ± 0.02 eV

reactant: OC1C=C(F)SN1
product: N/C(O)=C\C(F)=S
barrier: 2.74 ± 0.02 eV
reaction energy: -1.25 ± 0.02 eV

reactant: C=N/C(Cl)=C/C(=C=S)ON
product: C=NC1(Cl)C=C(ON)C1=S
barrier: 1.18 ± 0.03 eV
reaction energy: -0.30 ± 0.03 eV

reactant: C=N/C(Cl)=C/C(=C=S)ON
product: C=NC(Cl)C=C=C=S.N=O
barrier: 2.37 ± 0.03 eV
reaction energy: 1.51 ± 0.03 eV

reactant: O=C=C1C(=O)CCC1=O
product: O=C=C1C(=O)CC=C1O
barrier: 3.29 ± 0.02 eV
reaction energy: 0.68 ± 0.02 eV

reactant: O=C=C1C(=O)CCC1=O
product: O=C=CCC(=O)C=C=O
barrier: 3.56 ± 0.02 eV
reaction energy: 1.28 ± 0.02 eV

reactant: CBC(C)/C(OC)=C(/C)OC
product: CB[C@H](C)[C@](C)(OC)C(C)=O
barrier: 3.10 ± 0.09 eV
reaction energy: -1.04 ± 0.03 eV

reactant: CCC(N)/C(C)=C(\C)O
product: C=C(O)/C(C)=C/CC.N
barrier: 2.39 ± 0.03 eV
reaction energy: 0.52 ± 0.03 eV

reactant: CCC(N)/C(C)=C(\C)O
product: CC/C=C(/C)C(C)=O.N
barrier: 2.65 ± 0.03 eV
reaction energy: 0.12 ± 0.03 eV

reactant: CCC(N)/C(C)=C(\C)O
product: C/C=C/C(C)=C(\C)O.N
barrier: 3.28 ± 0.03 eV
reaction energy: 0.41 ± 0.03 eV

reactant: CCC(N)/C(C)=C(\C)O
product: C.CCC(N)C(C)=C=O
barrier: 3.94 ± 0.03 eV
reaction energy: 0.64 ± 0.03 eV

reactant: CC1=CC=NCN1C
product: C=N/C=C\C(C)=N\C
barrier: 1.23 ± 0.02 eV
reaction energy: 0.84 ± 0.02 eV

reactant: CC1=CC=NCN1C
product: CC1C=CN=CN1C
barrier: 2.27 ± 0.03 eV
reaction energy: -0.10 ± 0.02 eV

reactant: CC1=CC=NCN1C
product: CC1=NCN(C)C=C1
barrier: 2.81 ± 0.03 eV
reaction energy: -0.07 ± 0.02 eV

reactant: CC1=CC=NCN1C
product: C=N/C=C\C(C)=N/C
barrier: 3.23 ± 0.09 eV
reaction energy: 0.90 ± 0.02 eV

reactant: C1NC12OO2
product: C=N.O=C=O
barrier: 0.71 ± 0.09 eV
reaction energy: -4.96 ± 0.02 eV

reactant: C/C(N)=C1/N(C)C1(O)F
product: CN/C(C(=O)F)=C(/C)N
barrier: 1.27 ± 0.03 eV
reaction energy: -2.15 ± 0.03 eV

reactant: CCCC(OC)C(=O)C#CN
product: CCCC(OC)C(O)=C=C=N
barrier: 2.01 ± 0.03 eV
reaction energy: 0.28 ± 0.03 eV

reactant: CPC1C=CCC=C1
product: C1=CCCC=C1.C=P
barrier: 1.99 ± 0.02 eV
reaction energy: 1.33 ± 0.02 eV

reactant: CPC1C=CCC=C1
product: C1=C[C@H]2C[C@@H](C1)CP2
barrier: 4.10 ± 0.02 eV
reaction energy: -0.57 ± 0.02 eV

reactant: C1CCP[SiH2]C1
product: CCCCP=[SiH2]
barrier: 3.22 ± 0.02 eV
reaction energy: 1.28 ± 0.02 eV

reactant: C1CCP[SiH2]C1
product: C=CCCP[SiH3]
barrier: 3.40 ± 0.02 eV
reaction energy: 1.21 ± 0.02 eV

reactant: C1CCP[SiH2]C1
product: C=P[SiH2]CCC
barrier: 3.87 ± 0.02 eV
reaction energy: 0.92 ± 0.02 eV

reactant: C1CCP[SiH2]C1
product: CC1CC[SiH2]P1
barrier: 4.63 ± 0.02 eV
reaction energy: 0.03 ± 0.02 eV

reactant: C=NCSCCO
product: C=NC.OCC=S
barrier: 1.89 ± 0.02 eV
reaction energy: 0.92 ± 0.02 eV

reactant: C=NCSCCO
product: C=[N+](C[S-])CCO
barrier: 2.94 ± 0.02 eV
reaction energy: 1.10 ± 0.02 eV

reactant: C=NCSCCO
product: C=CSCN=C.O
barrier: 3.08 ± 0.02 eV
reaction energy: 0.52 ± 0.02 eV

reactant: C=NCSCCO
product: C=CO.C=NCS
barrier: 3.18 ± 0.09 eV
reaction energy: 0.92 ± 0.02 eV

reactant: C=NCSCCO
product: C=NCS.CC=O
barrier: 3.35 ± 0.02 eV
reaction energy: 0.52 ± 0.02 eV

reactant: C=NCSCCO
product: C=NCSC.C=O
barrier: 4.10 ± 0.02 eV
reaction energy: 0.89 ± 0.02 eV